Loss of hydrogen sulfide: 6 computed examples (gas phase, electronic energies; products apart; closed-shell steps only; ±0.6 kcal/mol)

reaction energy, barrier in kcal/mol
CC[C@H]1C[C@@]1(C)S → C=C1CC1CC.S: 33, 81
C=C(C)[C@H](C)[C@@H](S)CC → C=C(C)/C(C)=C\CC.S: 18, 68
CCO/C(C)=C(/O)S → CCOC(C)=C=O.S: 22, 52
N[Si@H](S)C[C@@H](O)S → N[SiH](S)CC=O.S: 10, 44
C[C@](O)(S)S/C=C1\CC[C@H]1N → CC(=O)S/C=C1\CCC1N.S: 0, 38
C=C(C)C(=C)C(O)S → C=C(C)C(=C)C=O.S: 8, 44